Easiest computed reactions found for CC(=O)NB(O)O, by partner (electronic energies, gas phase; reactants and products apart; machine-learned potential, ±0.7 kcal/mol)

| partner | products | barrier (kcal/mol) | reaction energy (kcal/mol) |
|---|---|---|---|
| dimethylborane | CB(C)NC(C)=O.OBO | 7.7 | 0.7 |
| hydrogen fluoride | C/C(O)=[NH+]/[B-](O)(O)F | 19.5 | -11.9 |
| formonitrile oxide | C/C(O)=[NH+]/[B-]1(O)OC=NO1 | 23.7 | -28.9 |
| phosphaethene | C=C(NB(O)O)OPC | 29.0 | -7.7 |
| furan | C[C@@]1(NB(O)O)O[C@@H]2C=C[C@H]1O2 | 41.0 | 23.5 |
| 1-methoxybutadiene | C=CCC(OC)OC(=C)NB(O)O | 47.6 | 12.9 |